Computed reactions, easiest found (electronic energies, gas phase; products apart)

Start: C[C@@]1(C(=S)C=O)C[C@H]1Br

| product | barrier (eV) | reaction energy (eV) |
|---|---|---|
| C=C(Br)/C(C)=C(\S)C=O | 1.82 ± 0.09 | -0.26 ± 0.03 |
| C[C@@]1([C]S)C[C@H]1Br.[C-]#[O+] | 2.51 ± 0.03 | 1.91 ± 0.03 |
| Br.CC1(C(=S)C=O)C=C1 | 3.35 ± 0.09 | 1.90 ± 0.03 |